Calculated reaction energies (gas phase, electronic energies; reactants and products apart; closed-shell steps only; ±0.6 kcal/mol)

**C=C/C(O)=C(/O)C/N=C/N**
→ N[C@@H]1CC=C(O)[C@@]2(O)CN12: reaction energy 8.3 kcal/mol


**CC(=O)C(=O)CC(Cl)Br**
→ Br.CC(=O)C(=O)/C=C/Cl: reaction energy 16.3 kcal/mol  (loss of hydrogen bromide)
→ C[C@@]1(O)O/C1=C/[C@@H](Cl)Br: reaction energy 33.9 kcal/mol
→ CC(=O)C(=O)/C=C/Br.Cl: reaction energy 15.2 kcal/mol  (loss of hydrogen chloride)
→ CC(=O)/C(O)=C\C(Cl)Br: reaction energy 6.5 kcal/mol  ([1,3] hydrogen shift)
→ C=C(O)C(=O)CC(Cl)Br: reaction energy 8.8 kcal/mol  ([1,3] hydrogen shift)


**CP(N)CF.NB1C=CNO1**
→ CP(CF)NC1CB(N)ON1: reaction energy -10.2 kcal/mol  (addition)


**OCCOC#CBr**
→ C=CO.O=C=CBr: reaction energy -20.2 kcal/mol
→ BrC=C1OCCO1: reaction energy -44.1 kcal/mol
→ BrC1[C]OCCO1: reaction energy 2.6 kcal/mol
→ C=CO.OC#CBr: reaction energy 12.7 kcal/mol
→ C=COC#CBr.O: reaction energy 13.1 kcal/mol  (loss of water)
→ C=O.COC#CBr: reaction energy 21.4 kcal/mol  (loss of formaldehyde)


**C1=C2CC2PN1.O=CC1C=N1**
→ O=C[C@@]1([C@H]2NP[C@@H]3C[C@@H]32)C=N1: reaction energy -57.9 kcal/mol  (addition)
→ O[C@@H]([C@@H]1C=N1)[C@@]12C=NP[C@H]1C2: reaction energy 3.8 kcal/mol  (addition)


**CC1C=C(C(=O)F)N=N1**
→ CC1=NN=C(C(=O)F)C1: reaction energy -8.3 kcal/mol  ([1,5] hydrogen shift)
→ Cc1cc(C(=O)F)n[nH]1: reaction energy -31.9 kcal/mol  ([1,5] hydrogen shift)
→ CC1C=NN=C1C(=O)F: reaction energy -2.9 kcal/mol  ([1,5] shift of a group)
→ Cn1ccc(C(=O)F)n1: reaction energy -26.3 kcal/mol  ([1,5] shift of a group)


**C[C@@H]1C[C@]2(C)CC[C@@H]2OO1**
→ C=C(C)CCC=O.CC=O: reaction energy -39.3 kcal/mol  (loss of acetaldehyde)
→ C[C@@H]1C[C@]2(C)CC[C@]2(O)O1: reaction energy -62.5 kcal/mol
→ CC[C@@H]1OO[C@H](C)C=C1C: reaction energy -5.1 kcal/mol


**C=C(C1=NCC=C1)C(C)CC**
→ C=C(C1=CCC=N1)C(C)CC: reaction energy 2.5 kcal/mol  ([1,5] hydrogen shift)
→ C=C(c1ccc[nH]1)C(C)CC: reaction energy -11.2 kcal/mol  ([1,5] hydrogen shift)
→ C=C1C2=CCCN2CC1CC: reaction energy 0.8 kcal/mol